Substituent effects on [R]CC(=O)OC(C)=O with hydrogen fluoride, computed (gas phase, no zero-point energy; reactants and products apart; lowest routes found; ±3 kJ/mol)

R = chloro: CC(=O)OC(=O)CCl.F → CC(=O)F.O=C(O)CCl

barrier, reaction energy (kJ/mol)
- H  55  -27
- hydroxy  59  -28
- vinyl  56  -26
- ethynyl  61  -21
- formyl  60  -22
- cyano  62  -21
- oxiranyl  56  -27
- chloro  61  -21